Computed reactions, easiest found (gas phase, no zero-point energy; reactants and products apart; closed-shell steps only)

{
 "reactant": "S=C1C2ONCN12",
 "reactions_ev": [
  {
   "product": "C1N=C2SC2ON1",
   "barrier": 0.68,
   "reaction_energy": 0.05,
   "error": 0.02,
   "type": "[1,3] shift of a group"
  },
  {
   "product": "S=C1C=NCNO1",
   "barrier": 1.93,
   "reaction_energy": -1.2,
   "error": 0.02
  },
  {
   "product": "S=CC1N=CNO1",
   "barrier": 2.09,
   "reaction_energy": -0.92,
   "error": 0.02
  },
  {
   "product": "O=NCN1C=C1S",
   "barrier": 2.69,
   "reaction_energy": 2.3,
   "error": 0.03
  }
 ]
}
{
 "reactant": "c1ccc(CO[SiH2]c2ccccc2)cc1",
 "reactions_ev": [
  {
   "product": "C1=C[C@@H]2C=C(C1)CO[Si@@H]2c1ccccc1",
   "barrier": 3.11,
   "reaction_energy": 1.96,
   "error": 0.05
  }
 ]
}
{
 "reactant": "CC#CC(O)(Br)CO",
 "reactions_ev": [
  {
   "product": "Br.CC#CC(=O)CO",
   "barrier": 1.3,
   "reaction_energy": 0.29,
   "error": 0.03,
   "type": "loss of hydrogen bromide"
  },
  {
   "product": "Br.CC#C/C(O)=C/O",
   "barrier": 1.53,
   "reaction_energy": 0.57,
   "error": 0.02,
   "type": "loss of hydrogen bromide"
  },
  {
   "product": "Br.C=C=C=C(O)CO",
   "barrier": 1.56,
   "reaction_energy": 1.21,
   "error": 0.03,
   "type": "loss of hydrogen bromide"
  },
  {
   "product": "C=O.CC=C=C(O)Br",
   "barrier": 2.32,
   "reaction_energy": 1.16,
   "error": 0.02,
   "type": "loss of formaldehyde"
  },
  {
   "product": "CC(O)=C=C(Br)CO",
   "barrier": 3.05,
   "reaction_energy": 0.0,
   "error": 0.03,
   "type": "[1,3] shift of a group"
  },
  {
   "product": "CC1OCC(O)=C1Br",
   "barrier": 3.13,
   "reaction_energy": -0.96,
   "error": 0.03
  },
  {
   "product": "CC1=CC(O)(Br)CO1",
   "barrier": 3.41,
   "reaction_energy": -1.23,
   "error": 0.03
  }
 ]
}
{
 "reactant": "C=CC(S)C=S.CC(C=N)C=N",
 "reactions_ev": [
  {
   "product": "C/C(C=N)=C\\NCCC(S)C=S",
   "barrier": 1.59,
   "reaction_energy": -1.04,
   "error": 0.04,
   "type": "addition"
  }
 ]
}
{
 "reactant": "C=C(C)CC(=O)/C=C/C",
 "reactions_ev": [
  {
   "product": "C=C(C)CC(C)C=C=O",
   "barrier": 2.14,
   "reaction_energy": 0.32,
   "error": 0.09,
   "type": "[3,3] sigmatropic shift"
  },
  {
   "product": "C=C1CC(=O)C(CC)C1",
   "barrier": 2.25,
   "reaction_energy": -0.59,
   "error": 0.02
  },
  {
   "product": "C=C(C)C.CC=C=C=O",
   "barrier": 3.4,
   "reaction_energy": 1.84,
   "error": 0.02
  },
  {
   "product": "C=C1CC(=O)CC(C)C1",
   "barrier": 3.84,
   "reaction_energy": -0.77,
   "error": 0.02
  }
 ]
}
{
 "reactant": "CC(=O)C(O)O.COC=C=C=O",
 "reactions_ev": [
  {
   "product": "C=C(OC(C=C=O)OC)C(O)O",
   "barrier": 1.37,
   "reaction_energy": -0.36,
   "error": 0.02,
   "type": "addition"
  },
  {
   "product": "COC#CC(=O)C(C)(O)C(O)O",
   "barrier": 1.79,
   "reaction_energy": 0.01,
   "error": 0.02,
   "type": "addition"
  },
  {
   "product": "COC=C=C(O)OC(C)=C(O)O",
   "barrier": 2.38,
   "reaction_energy": 0.64,
   "error": 0.02,
   "type": "addition"
  }
 ]
}
{
 "reactant": "C[C@@H]1[C@@H]2O[C@](F)(Cl)[C@H]12",
 "reactions_ev": [
  {
   "product": "CC(C=O)/C=C(/F)Cl",
   "barrier": 1.95,
   "reaction_energy": -0.91,
   "error": 0.09
  },
  {
   "product": "C/C=C/C(Cl)C(=O)F",
   "barrier": 2.39,
   "reaction_energy": -1.67,
   "error": 0.03
  },
  {
   "product": "CC1C=C1.O=C(F)Cl",
   "barrier": 2.84,
   "reaction_energy": 0.89,
   "error": 0.02,
   "type": "retro-[2+2] cycloaddition"
  },
  {
   "product": "CC1=CC1.O=C(F)Cl",
   "barrier": 3.18,
   "reaction_energy": 0.74,
   "error": 0.02
  }
 ]
}
{
 "reactant": "CN1C=NN1.N/C=C\\CF",
 "reactions_ev": [
  {
   "product": "CN1NNC1N/C=C\\CF",
   "barrier": 1.7,
   "reaction_energy": -0.44,
   "error": 0.03,
   "type": "addition"
  },
  {
   "product": "CN1C=NN1C(N)CCF",
   "barrier": 1.79,
   "reaction_energy": -1.08,
   "error": 0.03,
   "type": "addition"
  },
  {
   "product": "CN1CN(C(C=N)CF)N1",
   "barrier": 2.24,
   "reaction_energy": -0.12,
   "error": 0.03,
   "type": "addition"
  }
 ]
}